Easiest reactions found, calculated (electronic energies, gas phase; reactants and products apart)

**CSC1(C)CO1.S=C1C2=CC12Br**

| product | reaction energy (kcal/mol) | barrier (kcal/mol) | kind |
|---|---|---|---|
| CS[C@@]1(C)O[C@H]1[C@H]1C=C(Br)C1=S | -77.8 ± 0.8 | 16.8 ± 0.8 |  |
| CS[C@@]1(C)C[C@@]2(C=C(Br)C2=S)O1 | -86.6 ± 0.8 | 24.8 ± 0.9 |  |
| CS[C@@]1(C)O[C@H]1[C@@H]1C2=C(S)[C@@]21Br | -28.9 ± 0.9 | 56.2 ± 0.9 | addition |
| CS[C@@]1(C[C@@H]2C3=C(S)[C@@]32Br)CO1 | -27.1 ± 0.8 | 63.2 ± 0.9 | addition |

**CCC1(Br)CCCCC1**

| product | reaction energy (kcal/mol) | barrier (kcal/mol) | kind |
|---|---|---|---|
| Br.CC=C1CCCCC1 | 23.0 ± 0.7 | 43.4 ± 0.6 | loss of hydrogen bromide |
| Br.CCC1=CCCCC1 | 22.4 ± 0.7 | 46.9 ± 0.6 | loss of hydrogen bromide |
| CCC1(CBr)CCCC1 | 8.6 ± 0.6 | 64.5 ± 0.7 |  |
| CCCC/C=C(\Br)CC | 22.8 ± 0.6 | 97.8 ± 2.1 |  |